Isomers by computed energy, kcal/mol (gas phase, electronic energies; best shapes found; ±0.6 kcal/mol)

C=C[C@H](C)[C@@]1(F)C=NCC1  0.0
C/C=C/CC/C=C(\F)C=N  11.4
C/C=C\CC/C=C(/F)C=N  13.8
C=C[C@H](C)[C@](F)(C=C)C=N  16.6
C=C[C@H](C)[C@@]1(F)C=N[C@@H]1C  21.9

C/C=C1\C[C@H](F)[C@@H](C)S1  0.0
C/C=C1\CC(F)(CC)S1  12.3
C/C=C(\F)CC(=S)CC  16.9
C/C=C(\F)C/C(S)=C\C  18.5

C[C@]1(O)OCC[C@H]1N  0.0
CC(=O)C(N)CCO  3.6
C=C(O)C(N)CCO  15.2
C[C@]1(O)N[C@H]1CCO  26.9
C[C@]1(O)N[C@@H]1CCO  27.8

CC(=N)C(C)SC(=O)[SiH3]  0.0
CC1=NO[C@H]([SiH3])S[C@@H]1C  37.0
C=C1NO[C@H]([SiH3])S[C@@H]1C  46.8
C=C(NO)C(C)SC=[SiH2]  71.9

CSC(N)(O)NCS  0.0
CSNC(O)NCS  11.0
CSC(NO)NCS  42.7
CSC(NO)[NH2+]C[S-]  62.2

C[C@H]1C[C@@H](C)O[C@]1(C)O  0.0
CC(=O)[C@H](C)C[C@@H](C)O  5.7
C/C(O)=C(/C)CC(C)O  15.2